N#CCCC(=O)O with 10 partners: lowest computed barriers found (gas phase, electronic energies; reactants and products apart; machine-learned potential, ±3 kJ/mol)

| partner | products | barrier (kJ/mol) | reaction energy (kJ/mol) |
|---|---|---|---|
| formonitrile oxide | O=C(O)CCc1ncno1 | 63 | -227 |
| dimethylborane | CB(C)O.N#CCCC=O | 77 | -115 |
| methyl vinyl ether | COC(C)OC(=O)CCC#N | 89 | -81 |
| hydrazoic acid | [N-]=[N+]=NC(=N)CCC(=O)O | 101 | -33 |
| hydrogen bromide | N#CCCC(O)(O)Br | 108 | +26 |
| 1,3-butadiene | C=CC(C)OC(=O)CCC#N | 143 | -58 |
| silane | N#CCCC(O)O[SiH3] | 170 | -104 |
| methanol | COC(=O)CCC#N.O | 170 | -19 |
| ammonia | N#CCCC(N)(O)O | 183 | +12 |
| phosphine | N=C(P)CCC(=O)O | 223 | -26 |